Loss of hydrogen, calculated reaction energy and barrier (electronic energies, gas phase; products apart; closed-shell steps only; machine-learned potential, ±0.02 eV)

reaction energy, barrier in eV
C/C(=N/O)C(F)Cl → C/C(N=O)=C(\F)Cl.[H][H]: 2.22, 3.66
CNCC(O)[SiH3] → CNCC1O[SiH2]1.[H][H]: 0.99, 2.82
CC1=C(C)CSC1 → Cc1cscc1C.[H][H]: 0.66, 2.76
CN(C)CC(C)(C)O → [CH]N(C)CC(C)(C)O.[H][H]: 2.84, 3.64
NC(N)S[SiH](O)Cl → NC(N)S[Si](=O)Cl.[H][H]: 1.95, 2.92
CCC(C)([SiH3])CCN → CCC1(C)CCN[SiH2]1.[H][H]: -0.06, 2.04